Isomers by computed energy, kJ/mol (gas phase, no zero-point energy; best shapes found; machine-learned potential, ±1.9 kJ/mol)

C#Cc1ocnc1C < C=C=c1ocnc1=C < C=C1CC2=C1OC=N2
0, 58, 100

---

CCN1S[C@H](Cl)C(=O)S[C@@H]1C < C[C@H](S)N1CC[C@@](Cl)(C=O)S1 < CCN(SC(Cl)=C=O)C(C)S < CC[NH+](SC(Cl)=C=O)C(C)[S-]
0, 22, 98, 219

---

CC1=C(C=O)C(=O)C(C)CC1 < CC1=C(O)C(C=O)=C(C)CC1 < C=C1CCC(C)C(=O)/C1=C/O < C[C@H]1CC[C@H]2C[C@@]2(C=O)C1=O < C=CCCC(C)C(=C=O)C=O
0, 31, 33, 41, 115

---

CCC/C(C)=C(/CC)C(=O)O < CCC1=C(O)O[C@H](CC)[C@@H]1C < CCC(=C(O)O)[C@]1(C)C[C@@H]1C < C=C(C)/C(CC)=C(/O)OCC
0, 65, 130, 149